Easiest reactions found, calculated (gas phase, electronic energies; products apart; closed-shell steps only; machine-learned potential, ±0.5 kcal/mol)

O=c1[nH]sc2c1CCC2
→ Oc1nsc2c1CCC2: barrier 43 kcal/mol, reaction energy -3 kcal/mol
→ [O-]C1=N[S+]=C2CCCC12: barrier 68 kcal/mol, reaction energy 29 kcal/mol

CC#C[SiH2]O
→ CC=C=[SiH]O: barrier 60 kcal/mol, reaction energy 28 kcal/mol
→ CC#C[SiH]=O.[H][H]: barrier 66 kcal/mol, reaction energy 46 kcal/mol
→ C#CC.O=[SiH2]: barrier 67 kcal/mol, reaction energy 55 kcal/mol
→ C/C=C1/O[SiH2]1: barrier 72 kcal/mol, reaction energy 32 kcal/mol
→ C=C=C=[SiH]O.[H][H]: barrier 74 kcal/mol, reaction energy 64 kcal/mol
→ CC(O)=C=[SiH2]: barrier 88 kcal/mol, reaction energy 56 kcal/mol

C/C=C(\N)SC(=S)CN
→ CC(C(N)=S)C(=S)CN: barrier 31 kcal/mol, reaction energy -13 kcal/mol
→ CC=C=N.NCC(=S)S: barrier 63 kcal/mol, reaction energy 29 kcal/mol
→ C/C=C(\N)S/C(S)=C/N: barrier 64 kcal/mol, reaction energy -1 kcal/mol